Computed reactions, easiest found (gas phase, no zero-point energy; products apart; closed-shell steps only)

reaction, barrier, reaction energy (kcal/mol)
C[C@@H]1CCC=C(N)[C@]1(C)F>>C[C@@H]1CCCC(=N)[C@]1(C)F,67.3 ± 0.7,-3.0 ± 0.7
C=C(S)N(CN)OCC>>C=N.CCO/N=C(/C)S,38.3 ± 0.6,4.1 ± 0.6
C=C(S)N(CN)OCC>>C/C(S)=N\CN.CC=O,38.5 ± 0.7,-30.0 ± 0.6
C=C(S)N(CN)OCC>>C=N.CCO/N=C(\C)S,38.8 ± 0.6,7.5 ± 0.6
C=C(S)N(CN)OCC>>CCON(CN)C(C)=S,45.7 ± 0.6,-14.2 ± 0.6
C=C(S)N(CN)OCC>>C=C=S.CCONCN,83.2 ± 0.6,23.3 ± 0.6
CCC1(C=S)COC1>>CCC1=CSCOC1,37.7 ± 0.6,-21.5 ± 0.6
CCC1(C=S)COC1>>C=S.CCC1=COC1,55.5 ± 0.6,32.3 ± 0.6
CCC1(C=S)COC1>>C=CC1(CS)COC1,57.6 ± 0.6,2.2 ± 0.6
CCC1(C=S)COC1>>C=C(CC)COC=S,73.8 ± 2.1,-16.3 ± 0.6
C/C(N)=C(/C=N)C=O>>C=C(N)/C(C=N)=C\O,25.8 ± 0.6,10.2 ± 0.6
C=CC(=O)OCS(C)(=O)=O>>CC=C=O.CS(=O)(=O)C=O,61.7 ± 0.7,33.9 ± 0.7
C=CC(=O)OCS(C)(=O)=O>>C=CC1(O)OCS(=C)(=O)O1,63.5 ± 0.7,56.1 ± 0.7
C=CC(=O)OCS(C)(=O)=O>>C=CC(=O)OCS(=C)(=O)O,64.2 ± 0.7,44.4 ± 0.7
C=CC(=O)OCS(C)(=O)=O>>C=CC(=O)OC=S(C)(=O)O,69.1 ± 0.7,50.7 ± 0.7
C=CC(=O)OCS(C)(=O)=O>>C=C=C=O.CS(=O)(=O)CO,84.1 ± 0.7,52.6 ± 0.7
C=CC(=O)OCS(C)(=O)=O>>C=C=C(O)OCS(C)(=O)=O,84.8 ± 0.7,44.3 ± 0.7
C=CC(=O)OC>>COC1=CCO1,64.8 ± 0.2,42.1 ± 0.2
C=CC(=O)OC>>C=O.CC=C=O,69.1 ± 0.3,34.7 ± 0.2
C=CC(=O)OC>>C=C=C(O)OC,77.6 ± 0.2,44.0 ± 0.2
C=CC(=O)OC>>C=C=C=O.CO,84.8 ± 0.2,58.2 ± 0.3
C=CC(=O)OC>>COC1(O)C=C1,85.5 ± 0.2,59.0 ± 0.2
C=CC(=O)OC>>C=CC.O=C=O,90.1 ± 0.3,-15.2 ± 0.2
C=CC(=O)OC>>CC1COC1=O,101.8 ± 0.2,-2.4 ± 0.2
C=CC(=O)OC>>C=C[C]O.C=O,104.9 ± 0.2,83.7 ± 0.2